Isomers by computed energy, kcal/mol (electronic energies, gas phase; best shapes found)

C/C(=C\N=C\N)CS < C=C(/C=N/CN)CS < C=C1CSC1NCN
0.0, 13.3 ± 0.6, 17.8 ± 0.6

---

CS(=O)(=O)C(O)C(=O)CS < CS(=O)(=O)/C(O)=C(\O)CS < CS(=O)(=O)C(O)/C(O)=C\S < CS(=O)(O)=C(O)C(=O)CS < C=S(=O)(O)C(O)C(=O)CS < C=S1(=O)OC(O)(CS)C1O
0.0, 6.8 ± 0.7, 11.4 ± 0.7, 40.3 ± 0.7, 48.9 ± 0.7, 53.4 ± 0.7

---

O=NOC(O)C(=O)CS < O=CC(O)(CS)ON=O < O=C(CS)C(O)[N+](=O)[O-] < O=C(CS)/C(O)=[N+](/[O-])O < O=CC(O)(S)CON=O < O=C(CS)O/[N+]([O-])=C\O < O=NC(O)C(=O)C[SH]=O < O=C1CS[N+]([O-])(O)C1O < O=C(C=[SH+])C(O)N([O-])O
0.0, 3.3 ± 0.6, 4.3 ± 0.6, 7.8 ± 0.6, 8.8 ± 0.6, 15.2 ± 0.6, 20.8 ± 0.6, 25.4 ± 0.7, 44.3 ± 2.1

---

CC/C(=N/C)SN=O < C/C=C(/NC)SN=O < C=NC1(CC)SN1O
0.0, 4.2 ± 0.6, 10.4 ± 0.6